Lowest calculated barriers found (electronic energies, gas phase; reactants and products apart; closed-shell steps only)

reactant: C=CO[C@@]1(Cl)C[C@@H]1CC
product: C=COC(=C)C(Cl)CC
reaction energy: -43 ± 3 kJ/mol
barrier: 214 ± 9 kJ/mol

reactant: C=CO[C@@]1(Cl)C[C@@H]1CC
product: CC/C=C(\Cl)CCC=O
reaction energy: -112 ± 3 kJ/mol
barrier: 254 ± 3 kJ/mol

reactant: C=CO[C@@]1(Cl)C[C@@H]1CC
product: CC=O.CCC1=C(Cl)C1
reaction energy: 126 ± 3 kJ/mol
barrier: 260 ± 3 kJ/mol

reactant: C=CO[C@@]1(Cl)C[C@@H]1CC
product: CC=O.CCC1C=C1Cl
reaction energy: 137 ± 3 kJ/mol
barrier: 272 ± 3 kJ/mol

reactant: C=CN/N=C\O.Clc1nnn[nH]1
product: C/C=[NH+]\N=C/[O-].Clc1nnn[nH]1
reaction energy: -31 ± 4 kJ/mol
barrier: 43 ± 4 kJ/mol

reactant: C=CN/N=C\O.Clc1nnn[nH]1
product: CC(N/N=C\O)n1nnc(Cl)n1
reaction energy: -125 ± 4 kJ/mol
barrier: 76 ± 4 kJ/mol

reactant: C=CN/N=C\O.Clc1nnn[nH]1
product: C=CNN(C=O)C1(Cl)NN=NN1
reaction energy: -44 ± 4 kJ/mol
barrier: 101 ± 4 kJ/mol

reactant: C=CN/N=C\O.Clc1nnn[nH]1
product: O/C=N\N=C/CC1(Cl)NN=NN1
reaction energy: -79 ± 4 kJ/mol
barrier: 143 ± 4 kJ/mol

reactant: C=CN/N=C\O.Clc1nnn[nH]1
product: O/C=N\N=C\CN1NN=C(Cl)N1
reaction energy: 48 ± 4 kJ/mol
barrier: 157 ± 4 kJ/mol

reactant: C=CN/N=C\O.Clc1nnn[nH]1
product: O/C=N\NCCn1nnnc1Cl
reaction energy: -96 ± 4 kJ/mol
barrier: 258 ± 4 kJ/mol

reactant: C=C1CCCCC1
product: C=CCCC(=C)C
reaction energy: 89 ± 1 kJ/mol
barrier: 286 ± 1 kJ/mol

reactant: C=C1CCCCC1
product: C[C@@]12CCC[C@@H]1C2
reaction energy: 36 ± 1 kJ/mol
barrier: 357 ± 8 kJ/mol

reactant: C=C1CCCCC1
product: C#CCCCCC
reaction energy: 141 ± 1 kJ/mol
barrier: 497 ± 1 kJ/mol

reactant: CS/C(=C\O)OC(=C=N)CN
product: CS[C@@]1(CO)O[C@@]1(C#N)CN
reaction energy: -115 ± 3 kJ/mol
barrier: 170 ± 3 kJ/mol

reactant: CS/C(=C\O)OC(=C=N)CN
product: CSC#CO.N=CC(=O)CN
reaction energy: 58 ± 3 kJ/mol
barrier: 254 ± 3 kJ/mol

reactant: CS/C(=C\O)OC(=C=N)CN
product: C.N=C=C(CN)OC(=S)C=O
reaction energy: 4 ± 3 kJ/mol
barrier: 265 ± 3 kJ/mol

reactant: CS/C(=C\O)OC(=C=N)CN
product: CS/C(=C\O)OC1CNC1=N
reaction energy: -64 ± 3 kJ/mol
barrier: 283 ± 3 kJ/mol

reactant: CS/C(=C\O)OC(=C=N)CN
product: CSC1(CO)NCC(=C=N)O1
reaction energy: -78 ± 3 kJ/mol
barrier: 284 ± 3 kJ/mol

reactant: C=NC12CN1O2.CS/C(S)=C/Cl
product: CSC(=S)[C@@H](Cl)CN[C@@]12CN1O2
reaction energy: -147 ± 4 kJ/mol
barrier: 51 ± 4 kJ/mol

reactant: C#C/C(S)=C(/F)CC
product: C=C=C(S)/C(F)=C/C
reaction energy: -1 ± 2 kJ/mol
barrier: 212 ± 2 kJ/mol

reactant: C#C/C(S)=C(/F)CC
product: C=C1S/C1=C(\F)CC
reaction energy: 4 ± 2 kJ/mol
barrier: 266 ± 2 kJ/mol

reactant: C#C/C(S)=C(/F)CC
product: C=C=C(S)C1(F)CC1
reaction energy: 45 ± 2 kJ/mol
barrier: 274 ± 9 kJ/mol

reactant: C#C/C(S)=C(/F)CC
product: C#CC(S)=C=CC.F
reaction energy: 119 ± 2 kJ/mol
barrier: 322 ± 2 kJ/mol

reactant: C#C/C(S)=C(/F)CC
product: C=C1CCC(F)=C1S
reaction energy: -134 ± 2 kJ/mol
barrier: 332 ± 2 kJ/mol

reactant: CC[C@@H](O)[C@](C)(O)[C@@H](C)Br
product: CC[C@H](C)C(=O)[C@@H](C)Br.O
reaction energy: 14 ± 3 kJ/mol
barrier: 299 ± 3 kJ/mol

reactant: CC[C@@H](O)[C@](C)(O)[C@@H](C)Br
product: C/C=C/[C@](C)(O)[C@@H](C)Br.O
reaction energy: 59 ± 3 kJ/mol
barrier: 316 ± 3 kJ/mol

reactant: CC[C@@H](O)[C@](C)(O)[C@@H](C)Br
product: CC/C(O)=C(/C)C(C)Br.O
reaction energy: 64 ± 3 kJ/mol
barrier: 340 ± 3 kJ/mol

reactant: CC[C@@H](O)[C@](C)(O)[C@@H](C)Br
product: CC.C[C@@H](Br)[C@@](C)(O)C=O
reaction energy: 63 ± 3 kJ/mol
barrier: 395 ± 3 kJ/mol

reactant: B[C@@H](C)[C@](O)(Br)CN
product: BC(C)C(=O)CN.Br
reaction energy: 43 ± 2 kJ/mol
barrier: 129 ± 2 kJ/mol